Calculated reaction energies (gas phase, no zero-point energy; relative to separate molecules; products apart, ions in contact)

**C1SN2ON12**
1. C1[N-]ON=[S+]1; energy change -16.8 ± 0.3 kcal/mol  (ring opening)
2. [O-][N+]1=NSC1; energy change -45.5 ± 0.4 kcal/mol  (ring opening)
3. O=NN1CS1; energy change -36.2 ± 0.4 kcal/mol

* * *

**C/[O+]=C(\O)C(C)(C)CO**
1. C/[O+]=C1\OCC1(C)C.O; energy change 19.0 ± 0.4 kcal/mol  (loss of water)
2. C/[O+]=C(\OCO)C(C)C; energy change 13.2 ± 0.4 kcal/mol
3. C.C/[O+]=C(O)/C(C)=C\O; energy change 12.9 ± 0.4 kcal/mol  (loss of methane)

* * *

**C=NOOC(C)N=C(C)C**
1. CC(=O)N=C(C)C.CN=O; energy change -47.3 ± 0.7 kcal/mol
2. CC(=O)N1[NH+]([O-])CC1(C)C; energy change -38.6 ± 0.7 kcal/mol
3. C=C(C)/N=C\C.C=NOO; energy change 24.8 ± 0.7 kcal/mol

* * *

**C[C@@]12C[C@H]1C2=S.FC1=CC1**
1. C=C[C@@]1(F)S[C@@]12[C@@H]1C[C@]12C; energy change -54.6 ± 0.7 kcal/mol
2. C[C@@]12C[C@H]1[C@H]2S[C@H]1C=C1F; energy change -16.7 ± 0.7 kcal/mol  (addition)

* * *

**O=C(O)CC(=O)c1ccc(C(F)(F)F)cc1**
1. C=C(O)c1ccc(C(F)(F)F)cc1.O=C=O; energy change 3.2 ± 1.1 kcal/mol  (loss of carbon dioxide)

* * *

**B[C@@]12C[C@@H](S[C@@H]1F)S2**
1. F[C@H]1[S+]=CC[C@]12[BH2-]S2; energy change 13.1 ± 0.6 kcal/mol  ([1,4] shift of a group)
2. F[C@H]1S[C@@H]2C[C@H]1BS2; energy change -53.4 ± 0.6 kcal/mol
3. C=C1[BH2-]SC=[S+]C1F; energy change -11.3 ± 0.6 kcal/mol

* * *

**CC/N=N/C#CN**
1. CCNN=C=C=N; energy change -1.5 ± 0.6 kcal/mol  ([1,5] hydrogen shift)
2. C/C=N/NC#CN; energy change -4.9 ± 0.5 kcal/mol  ([1,3] hydrogen shift)
3. CC/N=N/[C]C=N; energy change -3.1 ± 0.5 kcal/mol  ([1,2] hydrogen shift)
4. NC=C=NN1CC1; energy change 8.7 ± 0.5 kcal/mol

* * *

**B1CCCC1.O=C1N=NC1O**
1. O[C@@H]1N=N[C@@H]1OB1CCCC1; energy change -48.9 ± 0.8 kcal/mol  (addition)